Reactions found by calculation (gas phase, electronic energies; products apart; machine-learned potential, ±3 kJ/mol)

CC1=N[CH2:1][CH2:2][N:3](Br)[NH:4]1 → Br[N:3]=[CH2:2].CC(N=[CH2:1])=[NH:4] (retro-[4+2] cycloaddition): broken C1-C2, N3-N4; Ea = 200 kJ/mol, energy change +87 kJ/mol

CC1=NC[CH2:1][N:2]([Br:3])N1 → CC1=NC[CH:1]([Br:3])[NH:2]N1 (rearrangement): broken C1-H4, N2-Br3; formed C1-Br3, N2-H4; Ea = 225 kJ/mol, energy change -67 kJ/mol

BrN1CC[N:2]=C([CH3:1])N1 → BrN1CC[NH:2]C(=[CH2:1])N1 ([1,3] hydrogen shift): broken C1-H3; formed N2-H3; Ea = 274 kJ/mol, energy change +44 kJ/mol

CC([C:1](C)=[O:2])/[C:3](Cl)=C\[OH:4] → C[C@@H]1[C@:1](C)([OH:2])[C@:3]1(Cl)C=[O:4] (rearrangement): broken O4-H5; formed C1-C3, O2-H5; Ea = 85 kJ/mol, energy change +51 kJ/mol

C[C:1](=O)[CH:2](C)/C(Cl)=C\[OH:3] → C/[CH:2]=C(\Cl)C=[O:3].C[CH:1]=O (loss of acetaldehyde): broken C1-C2, O3-H4; formed C1-H4; Ea = 255 kJ/mol, energy change +83 kJ/mol

C[C:1](=O)[CH:2](C)/C(Cl)=C\[OH:3] → C/[CH:2]=C(/Cl)C=[O:3].C[CH:1]=O (loss of acetaldehyde): broken C1-C2, O3-H4; formed C1-H4; Ea = 266 kJ/mol, energy change +97 kJ/mol

CC(=O)[CH:1](/C(Cl)=C\[OH:3])[CH3:2] → CC(=O)/[CH:1]=C(/Cl)C=[O:3].[CH4:2] (loss of methane): broken C1-C2, O3-H4; formed C2-H4; Ea = 307 kJ/mol, energy change +71 kJ/mol

CC(=O)[CH:1](/C(Cl)=C\[OH:3])[CH3:2] → CC(=O)/[CH:1]=C(\Cl)C=[O:3].[CH4:2] (loss of methane): broken C1-C2, O3-H4; formed C2-H4; Ea = 307 kJ/mol, energy change +70 kJ/mol

CC(=[O:1])[CH:2](C)/C(Cl)=C\O → C/C([OH:1])=[C:2](C)\C(Cl)=C/O ([1,3] hydrogen shift): broken C2-H3; formed O1-H3; Ea = 307 kJ/mol, energy change +38 kJ/mol